Calculated reactions, lowest barriers found (electronic energies, gas phase; products apart, ions in contact; closed-shell steps only; from a machine-learned potential)

From C=C1O/C(=C/C)C(=O)CS1

| product | barrier (kcal/mol) | reaction energy (kcal/mol) |
|---|---|---|
| C=CC1=C(O)CSC(=C)O1 | 35.7 ± 0.7 | 10.8 ± 0.7 |
| C=C[C@@]12O[C@]1(C)SCC2=O | 61.0 ± 0.7 | 0.2 ± 0.7 |
| C=C1O/C(=C/C)C2(O)[CH-][S+]12 | 68.3 ± 0.7 | 56.3 ± 0.7 |
| C#CSCC(=O)C(=O)CC | 72.4 ± 0.8 | 18.3 ± 0.7 |
| C#CSCC(=O)/C(O)=C\C | 81.2 ± 0.7 | 26.2 ± 0.7 |

From C=[N+](OC)[SiH-]F

| product | barrier (kcal/mol) | reaction energy (kcal/mol) |
|---|---|---|
| C=[N+]=[SiH]F.C[O-] | 17.3 ± 0.5 | 16.7 ± 2.1 |
| CON/C=[SiH]/F | 91.0 ± 0.4 | 10.5 ± 0.4 |

From CC#CC(=O)OC

| product | barrier (kcal/mol) | reaction energy (kcal/mol) |
|---|---|---|
| C=O.CC=C=C=O | 59.0 ± 0.3 | 34.0 ± 0.3 |
| C=C=C=C(O)OC | 63.5 ± 0.3 | 31.6 ± 0.3 |
| C=C=C=C=O.CO | 76.4 ± 0.3 | 44.4 ± 0.3 |

From CCCC(CC)(OC)C(C)=N

| product | barrier (kcal/mol) | reaction energy (kcal/mol) |
|---|---|---|
| C=O.CCC/C(CC)=C(\C)N | 55.0 ± 0.8 | 13.5 ± 0.8 |